Calculated reactions and barriers (electronic energies, gas phase; relative to the pair in contact; products in contact; closed-shell steps only)

reactant: C=[CH:1][c:2]1ccc(C(F)(F)F)cc1.[Cl-:3]
product: C=[CH:1][Cl:3].FC(F)(F)c1cc[c-:2]cc1
bonds: broken C1–C2; formed C1–Cl3
barrier: 3.71 ± 0.04 eV
reaction energy: 3.30 ± 0.04 eV


reactant: C(=[CH2:1])[C:2]#[CH:3].[Cl-:4]
product: C(=[CH-:1])[C:2](=[CH2:3])[Cl:4]
bonds: broken C1–H5; formed C2–Cl4, C3–H5
barrier: 2.91 ± 0.02 eV
reaction energy: 1.87 ± 0.02 eV

reactant: C#[C:2][CH:1]=C.[Cl-:3]
product: C#[C-:2].C=[CH:1][Cl:3]
bonds: broken C1–C2; formed C1–Cl3
barrier: 3.65 ± 0.02 eV
reaction energy: 2.47 ± 0.02 eV


reactant: C=Cc1c[cH:2]c(Cl)c[cH:1]1.C[C:3]#[O+:4]
product: C=CC1=C[C@@H:2]2C(Cl)=C[C@H:1]1[O+:4]=[C:3]2C
bonds: formed C1–O4, C2–C3
barrier: 0.71 ± 0.04 eV
reaction energy: 0.51 ± 0.04 eV


reactant: C(c1ccncc1)=[CH2:1].N#C[CH2-:2]
product: N#C[CH2:2][CH2:1]C=C1C=C[N-]C=C1
bonds: formed C1–C2
barrier: 0.18 ± 0.03 eV
reaction energy: -0.97 ± 0.03 eV

reactant: C=Cc1ccnc[cH:1]1.N#C[CH2-:2]
product: C=CC1=[C:1]=C[N-]C=C1.N#C[CH3:2]
bonds: broken C1–H3; formed H3–C2
barrier: 0.81 ± 0.03 eV
reaction energy: 0.63 ± 0.03 eV